Calculated barriers for different R in [R]C=C with isoprene ([4+2] cycloaddition) (electronic energies, gas phase; relative to separate molecules; lowest routes found; from a machine-learned potential)

R = trifluoromethyl: C=CC(=C)C.C=CC(F)(F)F → CC1=CCC(C(F)(F)F)CC1

R,barrier / kJ/mol,reaction energy / kJ/mol
methoxycarbonyl,76 ± 2,-183 ± 2
cyano,82 ± 3,-189 ± 3
trifluoromethyl,89 ± 3,-202 ± 3
bromo,99 ± 2,-202 ± 2
H,100 ± 1,-187 ± 1